Easiest reactions found, calculated (gas phase, no zero-point energy; products apart; closed-shell steps only; machine-learned potential)

reaction, barrier, reaction energy (kJ/mol)
CCOC(F)NC>>CCO/C=N\C.F  142 ± 2  56 ± 2
CCOC(F)NC>>CCO/C=N/C.F  170 ± 2  39 ± 2
CCOC(F)NC>>CCNC.O=CF  275 ± 2  34 ± 2
CCOC(F)NC>>C=C.CNC(O)F  306 ± 2  77 ± 2
C=C(N)C1(CBr)CCOC1>>CC(=N)C1(CBr)CCOC1  276 ± 3  -14 ± 3
C=C(N)C1(CBr)CCOC1>>[CH-]=C([NH3+])C1(CBr)CCOC1  322 ± 3  285 ± 3
C=C(N)C1(CBr)CCOC1>>C=CC(CO)(CBr)C(=C)N  358 ± 3  44 ± 3
C=C(N)C1(CBr)CCOC1>>BrCC1CCOC1.C=C=N  468 ± 3  129 ± 3
N/C=C/N=C=C=O>>N=CCN=C=C=O  276 ± 2  39 ± 2
N/C=C/N=C=C=O>>N=CC#[N+]C#C[O-].[H][H]  305 ± 2  195 ± 2
O[C@H]1C[C@]1(O)S>>CC(O)C(O)=S  201 ± 2  -121 ± 2
O[C@H]1C[C@]1(O)S>>OCCC(O)=S  217 ± 2  -106 ± 2
CNC(C)B(C)C>>C/[NH+]=C/C[BH-](C)C  152 ± 2  84 ± 2
CNC(C)B(C)C>>CNCCB(C)C  222 ± 2  -5 ± 2
C1OCN(C2CO2)O1>>OCOC/N=C1/CO1  238 ± 9  -112 ± 2
C1OCN(C2CO2)O1>>C1=N\OCOCOC/1  267 ± 2  -76 ± 2
C1OCN(C2CO2)O1>>C=NC1CO1.O=CO  320 ± 9  -155 ± 2
CC[C@]1(C)N(S)C[C@@]1(F)CN>>CCC1(C)[NH+]([S-])CC1(F)CN  181 ± 3  36 ± 3
CC[C@]1(C)N(S)C[C@@]1(F)CN>>CCC1(C)C(CN)=CN1S.F  283 ± 3  84 ± 3
CC[C@]1(C)N(S)C[C@@]1(F)CN>>CCC1(C)/C(=C/N)CN1S.F  284 ± 3  61 ± 3
CC[C@]1(C)N(S)C[C@@]1(F)CN>>C=N.CC[C@@]1(C)[C@@H](F)CN1S  463 ± 3  110 ± 3
CC(C)(CF)C(=O)CCl>>C=C(C)C.O=C(F)CCl  253 ± 3  42 ± 3
CC(C)(CF)C(=O)CCl>>CC(C)(CF)/C(O)=C\Cl  281 ± 3  56 ± 3
CC(C)(CF)C(=O)CCl>>CC(C)(CF)/C(O)=C/Cl  301 ± 3  22 ± 3
CC(C)(CF)C(=O)CCl>>CCC(C)(F)C(=O)CCl  328 ± 3  -19 ± 3
CC(C)(CF)C(=O)CCl>>CC(C)=CF.O=CCCl  351 ± 3  113 ± 3
CC(C)(CF)C(=O)CCl>>C=C(C)CF.O=CCCl  354 ± 3  123 ± 3
CC(C)(CF)C(=O)CCl>>CC1(C)C(=O)CC1F.Cl  358 ± 3  60 ± 3
C[C@H](N)[C@@]1(Br)C[C@@H]2CC1=CN2>>C[C@@H]1N[C@@H]2N[C@H]3C[C@@H]2[C@]1(Br)C3  127 ± 3  -290 ± 3
C/C=N\C(=C/Cl)CC>>C=C/N=C(/CC)CCl  190 ± 2  10 ± 2
C=C(S)C(C)C(=C)OC>>C=C1S[C@](C)(OC)[C@H]1C  151 ± 3  -16 ± 3
C=C(S)C(C)C(=C)OC>>CO[C@]12CC[C@@]1(S)[C@H]2C  252 ± 3  68 ± 3
C=C(S)C(C)C(=C)OC>>C=C=C(C)C(=C)S.CO  343 ± 3  128 ± 3
C=C(S)C(C)C(=C)OC>>C=C(CC)OC.C=C=S  349 ± 3  103 ± 3
C=C(O)OC(N)(O)C=O>>CC(=O)O.NC(=O)C=O  47 ± 3  -131 ± 3
C=C(O)OC(N)(O)C=O>>CC(=O)O.N=C(O)C=O  60 ± 3  -86 ± 3
C=C(O)OC(N)(O)C=O>>N=C(O)C(O)CC(=O)O  90 ± 3  -142 ± 3
C=C(O)OC(N)(O)C=O>>N[C@]1(O)OC(=O)C[C@H]1O  119 ± 3  -154 ± 3
C=C(O)OC(N)(O)C=O>>CC(=O)OC(N)(O)C=O  211 ± 3  -109 ± 3